Calculated reactions, lowest barriers found (gas phase, no zero-point energy; products apart; closed-shell steps only; from a machine-learned potential)

Reactant: C#CN(CCCl)OC(C)C
Product: C=C=NCCCl.CC(C)=O
Barrier: 115 ± 3 kJ/mol
Reaction energy: -195 ± 3 kJ/mol

Reactant: CC(Cl)/C(C=C(N)N)=C\C=O
Product: CC(Cl)/C(=C/C(=N)N)CC=O
Barrier: 89 ± 3 kJ/mol
Reaction energy: -12 ± 3 kJ/mol

Reactant: CC(Cl)/C(C=C(N)N)=C\C=O
Product: CC(Cl)C(=C\C(=N)[NH3+])/C=C/[O-]
Barrier: 228 ± 3 kJ/mol
Reaction energy: 164 ± 3 kJ/mol

Reactant: CC(Cl)/C(C=C(N)N)=C\C=O
Product: C/C=C(/C=C=O)C=C(N)N.Cl
Barrier: 228 ± 3 kJ/mol
Reaction energy: 75 ± 3 kJ/mol

Reactant: CC(Cl)/C(C=C(N)N)=C\C=O
Product: C[C@@H](Cl)[C@@H]1[C@H](C=O)[C@H]1C(=N)N
Barrier: 275 ± 9 kJ/mol
Reaction energy: 6 ± 3 kJ/mol

Reactant: NC1C=C1CCO
Product: N.OCC=C1C=C1
Barrier: 233 ± 2 kJ/mol
Reaction energy: 94 ± 2 kJ/mol

Reactant: NC1C=C1CCO
Product: C=CC1=CC1N.O
Barrier: 276 ± 2 kJ/mol
Reaction energy: 38 ± 2 kJ/mol

Reactant: NC1C=C1CCO
Product: N[C@@H]1C[C@@]12CCO2
Barrier: 278 ± 2 kJ/mol
Reaction energy: -41 ± 2 kJ/mol

Reactant: NC1C=C1CCO
Product: [NH3+]C1[C-]=C1CCO
Barrier: 298 ± 2 kJ/mol
Reaction energy: 186 ± 2 kJ/mol

Reactant: NC1C=C1CCO
Product: C=O.CC1=CC1N
Barrier: 395 ± 2 kJ/mol
Reaction energy: 78 ± 2 kJ/mol